Calculated reaction energies (gas phase, no zero-point energy; relative to separate molecules; ±0.7 kcal/mol)

From C/N=C/Br.C=CC(=C)OC
- C=NC(Br)CCC(=C)OC: ΔE = -22.4 kcal/mol
- C=C[C@@H](C[C@@H](Br)N=C)OC: ΔE = -19.5 kcal/mol
- C=N[C@@H](Br)[C@@H](C)C(=C)OC: ΔE = -23.5 kcal/mol
- C/N=C(/Br)C/C=C(/C)OC: ΔE = -22.9 kcal/mol

---

From C/N=C/c1ccc(C)cc1.c1ccncc1
- CC1=C[C@@H]2C(=CN(C)[C@@H]3C=CC=CN23)C=C1: ΔE = +28.1 kcal/mol
- C=NC(c1ccc(C)cc1)N1C=CC=CC1: ΔE = +18.9 kcal/mol